Computed reactions, easiest found (gas phase, no zero-point energy; relative to the pair in contact; products in contact; machine-learned potential)

Reactions of C=C[O-].O=CCBr
→ C=COCC=O.[Br-]: activation energy 5 ± 1 kcal/mol, reaction energy -26 ± 1 kcal/mol
→ O=CCCC=O.[Br-]: activation energy 6 ± 1 kcal/mol, reaction energy -47 ± 1 kcal/mol
→ C=CO.[O-]/C=C\Br: activation energy 7 ± 1 kcal/mol, reaction energy 3 ± 1 kcal/mol
→ C=C=O.C=CO.[Br-]: activation energy 17 ± 1 kcal/mol, reaction energy -27 ± 1 kcal/mol
→ C=COC=O.[CH2-]Br: activation energy 38 ± 1 kcal/mol, reaction energy 35 ± 1 kcal/mol


Reactions of CCCBr.[Cl-]
→ CCCCl.[Br-]: activation energy 12 ± 1 kcal/mol, reaction energy -6 ± 1 kcal/mol
→ C=CC.Cl.[Br-]: activation energy 24 ± 1 kcal/mol, reaction energy 0 ± 1 kcal/mol
→ C=C.CCl.[Br-]: activation energy 92 ± 1 kcal/mol, reaction energy 19 ± 1 kcal/mol


Reactions of CC(C)CBr.C[O-]
→ C=C(C)C.CO.[Br-]: activation energy 1 ± 1 kcal/mol, reaction energy -42 ± 1 kcal/mol
→ COCC(C)C.[Br-]: activation energy 2 ± 1 kcal/mol, reaction energy -51 ± 1 kcal/mol


Reactions of BrCc1cccs1.[BH4-]
→ B.Cc1cccs1.[Br-]: activation energy 14 ± 1 kcal/mol, reaction energy -19 ± 1 kcal/mol
→ B.C=C1C=CCS1.[Br-]: activation energy 26 ± 1 kcal/mol, reaction energy -2 ± 1 kcal/mol
→ B.C=C1CC=CS1.[Br-]: activation energy 27 ± 1 kcal/mol, reaction energy 1 ± 1 kcal/mol
→ [BH3-][SH+]/C=C\C=[C-]\CBr: activation energy 66 ± 1 kcal/mol, reaction energy 48 ± 1 kcal/mol
→ BrC[C@]12[BH2-][C@H]1C=CS2.[H][H]: activation energy 68 ± 2 kcal/mol, reaction energy 10 ± 1 kcal/mol


Reactions of N#CCCBr.[O-]O
→ N#CCCOO.[Br-]: activation energy 3 ± 1 kcal/mol, reaction energy -44 ± 1 kcal/mol
→ OOCCBr.[C-]#N: activation energy 36 ± 1 kcal/mol, reaction energy -10 ± 1 kcal/mol


Reactions of FCBr.[BH4-]
→ CF.[BH3-]Br: activation energy 16 ± 1 kcal/mol, reaction energy -44 ± 1 kcal/mol
→ B.CF.[Br-]: activation energy 16 ± 1 kcal/mol, reaction energy -17 ± 1 kcal/mol
→ B.CBr.[F-]: activation energy 36 ± 1 kcal/mol, reaction energy 10 ± 1 kcal/mol
→ F.[BH3-]CBr: activation energy 36 ± 1 kcal/mol, reaction energy -33 ± 1 kcal/mol